Isomers, calculated energies in eV (electronic energies, gas phase; best shapes found)

| isomer | energy |
|---|---|
| N=C1[NH+]=C=C([O-])O1 | 0.00 |
| NC(=O)N=C=C=O | 0.08 ± 0.02 |
| N#CC(=O)O[C]N | 0.16 ± 0.02 |
| N=C(O)N=C=C=O | 0.81 ± 0.02 |
| NC1=NC2=C(O1)O2 | 3.44 ± 0.09 |

| isomer | energy |
|---|---|
| CN([O-])C(O)=[N+]=CF | 0.00 |
| C/C(O)=N\C(F)N=O | 0.01 ± 0.03 |
| CC(O)(N=O)/N=C/F | 0.14 ± 0.03 |

| isomer | energy |
|---|---|
| CC1CC/C(=C/C#N)C1=O | 0.00 |
| N#CC1CCCCC1=C=O | 0.19 ± 0.03 |
| C=CCC(=O)C(=C)CC#N | 0.77 ± 0.03 |
| C=CCCC(=C=O)CC#N | 1.18 ± 0.03 |

| isomer | energy |
|---|---|
| O=Cc1ccco1 | 0.00 |
| C#C/C=C(\O)C=O | 1.41 ± 0.01 |
| C=C=CC(=O)C=O | 1.43 ± 0.01 |
| C#CCC(=O)C=O | 1.61 ± 0.01 |
| C#C/C=C1/OC1O | 2.86 ± 0.01 |
| O=CC1C=C=CO1 | 3.30 ± 0.01 |